Loss of ethylene, calculated (gas phase, electronic energies; products apart; closed-shell steps only; from a machine-learned potential)

(barrier, reaction energy; kcal/mol)
CCC(N=S)OC#N | C=C.N#CO/C=N/S | 40.0 ± 2.1 | 12.5 ± 2.1
CCCC1=NC(N)CC1 | C=C.C=C1CCC(N)N1 | 59.0 ± 0.6 | 33.5 ± 0.6
CCOC(=O)SC(C)CN[SiH3] | C=C.CC(CN[SiH3])SC(=O)O | 52.6 ± 0.8 | 19.2 ± 0.8
CCCN(C#N)CC | C=C.CCCNC#N | 78.0 ± 0.6 | 22.8 ± 0.6
CCC(F)(Cl)C(O)=C(C)C | C=C.CC(C)/C(O)=C(\F)Cl | 67.1 ± 0.7 | 31.9 ± 0.7
CC(C)=C(C)OCCC=O | C=C.CC(=O)C(C)(C)C=O | 60.9 ± 0.4 | 3.9 ± 0.4
CCC(N)(SC)C(=S)NN | C=C.CS/C(N)=C(/S)NN | 63.6 ± 0.7 | 44.2 ± 0.7
CCC(=O)C#CBr | C=C.O=C=C=CBr | 51.8 ± 0.5 | 23.9 ± 0.5
CCC(C)(Cl)C(C)(C)C | C=C.CC(Cl)C(C)(C)C | 110.7 ± 0.7 | 24.7 ± 0.6
CCC(C)C#CF | C=C.CC=C=CF | 51.8 ± 0.5 | 13.7 ± 0.5
CCC1(C)NCCC=C1F | C=C.CC1=C(F)CCCN1 | 61.1 ± 0.7 | 24.0 ± 0.7
C#CC(=N)SCC | C#CC(N)=S.C=C | 46.9 ± 0.5 | 17.5 ± 0.5